Computed reactions, easiest found (gas phase, no zero-point energy; reactants and products apart; closed-shell steps only)

reaction, barrier, reaction energy (kcal/mol)
CSC1(F)CC=C1F>>C=C/C(F)=C(/F)SC,35 ± 1,-2 ± 1
CSC1(F)CC=C1F>>C=S.FC1=C(F)CC1,49 ± 1,29 ± 1
CSC1(F)CC=C1F>>CSC1=CC=C1F.F,67 ± 1,47 ± 1
CSC1(F)CC=C1F>>CS.FC1=CC=C1F,84 ± 2,65 ± 1
O[C@H]1CC[C@@H](Cl)N(O)O1>>O=NC(Cl)CCC(O)O,47 ± 1,-10 ± 1
O[C@H]1CC[C@@H](Cl)N(O)O1>>O=CCCC(Cl)N(O)O,57 ± 1,8 ± 1
O[C@H]1CC[C@@H](Cl)N(O)O1>>O.OC1CCC(Cl)=NO1,62 ± 1,-22 ± 1
O[C@H]1CC[C@@H](Cl)N(O)O1>>O.ON1OC=CCC1Cl,75 ± 1,19 ± 1
O[C@H]1CC[C@@H](Cl)N(O)O1>>O=NOC(O)CCCCl,100 ± 1,-5 ± 1
CN/C(O)=C\O.N[C@H]1[C@@H]2CON12>>CN[C@](O)(C=O)N1[C@@H](N)[C@@H]1CO,30 ± 2,-74 ± 1
CN/C(O)=C\O.N[C@H]1[C@@H]2CON12>>CNC(O)C=O.N[C@H]1[C@@H]2CON12,53 ± 1,-9 ± 1
CC[C@](Cl)(SN)[C@@H]1CC[C@H]1C>>CC[C@]1(SN)[C@H](C)CC[C@H]1Cl,52 ± 1,-18 ± 1
CC[C@](Cl)(SN)[C@@H]1CC[C@H]1C>>C/C=C/C(Cl)(CC)SN.C=C,73 ± 2,25 ± 1
CC[C@](Cl)(SN)[C@@H]1CC[C@H]1C>>CCC/C=C/C(Cl)(CC)SN,80 ± 2,-3 ± 1
CC[C@](Cl)(SN)[C@@H]1CC[C@H]1C>>C=CCCCC(Cl)(CC)SN,96 ± 1,-1 ± 1
CC[C@](Cl)(SN)[C@@H]1CC[C@H]1C>>CC1C=CC1.CCC(Cl)SN,109 ± 1,31 ± 1
N[C@H](CCl)[C@@H](O)F>>F.NC(C=O)CCl,51 ± 1,16 ± 1
N[C@H](CCl)[C@@H](O)F>>C=C(N)C(O)F.Cl,64 ± 1,17 ± 1
N[C@H](CCl)[C@@H](O)F>>F.N/C(=C/O)CCl,64 ± 1,22 ± 1
N[C@H](CCl)[C@@H](O)F>>N[C@H](Cl)C[C@@H](O)F,74 ± 1,-1 ± 1
N[C@H](CCl)[C@@H](O)F>>CCl.N=CC(O)F,88 ± 2,25 ± 1
C[C@]12C(=CN1N)CSC[C@H]2Br>>CC1=C(/C=N/N)CSCC1Br,21 ± 1,-22 ± 1
C[C@]12C(=CN1N)CSC[C@H]2Br>>C=C1CSC[C@@H](Br)[C@]1(C)N=N,58 ± 2,-12 ± 1
[SiH3]CC1=CONN=C1>>N=N/C=C(\C=O)C[SiH3],8 ± 1,-27 ± 1
[SiH3]CC1=CONN=C1>>N#[N+][CH-]C(C=O)C[SiH3],46 ± 1,-25 ± 1
C#C[C@]1(O)[C@@H](C)[C@H]1C>>C=C=C(O)C(C)C=C,57 ± 1,-8 ± 1
C#C[C@]1(O)[C@@H](C)[C@H]1C>>C=C1O[C@]12[C@@H](C)[C@H]2C,79 ± 1,11 ± 1
C=C(Cl)C(=C)C1=COCC1=S>>S=C1COC=C1C1=C(Cl)CC1,40 ± 1,2 ± 1
C=C(Cl)C(=C)C1=COCC1=S>>C=C(Cl)C1=C2C(=S)COC2C1,47 ± 1,28 ± 1
C=C(Cl)C(=C)C1=COCC1=S>>C=C(Cl)C(=C)c1cocc1S,58 ± 1,-4 ± 1
C=C(Cl)C(=C)C1=COCC1=S>>ClC1=C2CSC3(COC=C23)C1,68 ± 1,41 ± 1
CC1=C(C)C([SiH3])CCC1>>CC1=CCCC=C1C.[SiH4],58 ± 1,26 ± 1
CC1=C(C)C([SiH3])CCC1>>C=C([SiH3])/C(C)=C(/C)CC,109 ± 1,20 ± 1
C#CCC/C([O-])=C\C(=O)CCC>>[CH-]=C=CCC(=O)CC(=O)CCC,47 ± 1,28 ± 1
C#CCC/C([O-])=C\C(=O)CCC>>C#CC/C=C(\[O-])CC(=O)CCC,71 ± 1,16 ± 1
CNC(Cl)=C=COCO>>C=O.CN/C(Cl)=C/C=O,18 ± 1,-11 ± 1
CNC(Cl)=C=COCO>>C=O.CN/C(Cl)=C\C=O,24 ± 1,-19 ± 1
CNC(Cl)=C=COCO>>CN=C=C=COCO.Cl,27 ± 1,17 ± 1
CNC(Cl)=C=COCO>>C#CC(Cl)NC.O=CO,52 ± 1,-7 ± 1
CNC(Cl)=C=COCO>>C=O.CNC(Cl)=C=CO,53 ± 1,15 ± 1